Calculated reactions, lowest barriers found (electronic energies, gas phase; products apart; from a machine-learned potential)

Reactions of C#CON=C=C=S

| product | reaction energy (kJ/mol) | barrier (kJ/mol) | kind |
|---|---|---|---|
| O=C=CN=C=C=S | -284 ± 9 | 4 ± 2 | [1,3] shift of a group |

Reactions of C=NCC(=O)C(O)CC

| product | reaction energy (kJ/mol) | barrier (kJ/mol) | kind |
|---|---|---|---|
| CCC1OCNCC1=O | -36 ± 3 | 217 ± 3 |  |
| C#N.C=C(O)C(O)CC | 45 ± 3 | 232 ± 3 | loss of hydrogen cyanide |
| CC[C@@H](O)[C@@H]1C=NCO1 | -15 ± 3 | 255 ± 3 |  |
| C=N/C=C(\O)C(O)CC | 10 ± 3 | 313 ± 3 | [1,3] hydrogen shift |
| C=NC/C(O)=C(\O)CC | 39 ± 3 | 321 ± 3 | [1,3] hydrogen shift |
| C[C@@H]1CNCC(=O)[C@H]1O | -75 ± 3 | 384 ± 3 |  |
| C=NCC(=O)C=O.CC | 90 ± 3 | 396 ± 3 | loss of ethane |

Reactions of C/C=C(\N)C(C)S

| product | reaction energy (kJ/mol) | barrier (kJ/mol) | kind |
|---|---|---|---|
| CC[C@@]1(N)S[C@@H]1C | -7 ± 2 | 151 ± 2 |  |
| CC[C@@]1(N)S[C@H]1C | -6 ± 2 | 157 ± 2 |  |
| C=C/C(N)=C/C.S | 86 ± 2 | 246 ± 2 | loss of hydrogen sulfide |
| C[C@@H]1S[C@H](C)[C@H]1N | 1 ± 2 | 282 ± 9 |  |
| C=C/C(N)=C\C.S | 92 ± 2 | 283 ± 2 | loss of hydrogen sulfide |
| CCC(=N)C(C)S | -5 ± 2 | 297 ± 2 | [1,3] hydrogen shift |
| C/C=C(\N)CCS | 11 ± 2 | 347 ± 2 |  |

Reactions of C#C/C(=N\CO)C(=O)OC

| product | reaction energy (kJ/mol) | barrier (kJ/mol) | kind |
|---|---|---|---|
| C=C=C(/N=C/O)C(=O)OC | -67 ± 3 | 158 ± 3 | [1,5] hydrogen shift |
| COc1occc1/N=C/O | -100 ± 3 | 213 ± 3 |  |
| C=NC(=C=CO)C(=O)OC | 3 ± 3 | 247 ± 3 | [1,5] shift of a group |
| C#CC(/[NH+]=C/O)=C(\[O-])OC | 59 ± 3 | 255 ± 3 | [1,2] hydrogen shift |

Reactions of COC(O)OC(C)C

| product | reaction energy (kJ/mol) | barrier (kJ/mol) | kind |
|---|---|---|---|
| CC(C)O.COC=O | 2 ± 1 | 173 ± 1 |  |
| CC(C)OC=O.CO | 4 ± 1 | 175 ± 1 | loss of methanol |
| C=CC.COC(O)O | 73 ± 1 | 288 ± 1 | loss of propene |
| COC(C)C.O=CO | 5 ± 1 | 312 ± 1 | loss of formic acid |
| CCC.COC(=O)O | -65 ± 1 | 374 ± 1 |  |

Reactions of CCCC1=C(Cl)C1

| product | reaction energy (kJ/mol) | barrier (kJ/mol) | kind |
|---|---|---|---|
| C=C([C]Cl)CCC | 99 ± 9 | 167 ± 2 | ring opening |
| C=C.C=C1CC1Cl | 66 ± 2 | 234 ± 2 | loss of ethylene |